Calculated reaction energies (gas phase, electronic energies; closed-shell steps only; ±2 kJ/mol)

reactant: C[CH:1]1N2C[CH:3]([B:2]1N)[CH2:4]2
product: C[C@@H:1]1N2C[C@@H:3]1[B:2](N)[CH2:4]2
bonds: broken C1–B2, C3–C4; formed C1–C3, B2–C4
reaction energy: -7 kJ/mol

reactant: NB1C2C[N:3](C2)[CH:2]1[CH3:1]
product: NB(C1C[NH:3]C1)[CH:2]=[CH2:1]
bonds: broken C1–H4, C2–N3; formed N3–H4
reaction energy: -5 kJ/mol

reactant: CC1N2C[CH:3](C2)[B:1]1[NH2:2]
product: CC(N1C[CH2:3]C1)[B:1]=[NH:2]
bonds: broken B1–C3, N2–H4; formed C3–H4
reaction energy: 54 kJ/mol

reactant: C[CH:1]1N2CC(C2)[B:2]1[NH2:3]
product: C[CH2:1]N1CC([B:2]=[NH:3])C1
bonds: broken C1–B2, N3–H4; formed C1–H4
reaction energy: 42 kJ/mol